Easiest reactions found, calculated (electronic energies, gas phase; reactants and products apart; closed-shell steps only; from a machine-learned potential)

# O=C1C[C@H]2C=N[C@H]2SS1

| product | reaction energy (kcal/mol) | barrier (kcal/mol) |
|---|---|---|
| O=C1C/C=C\N=C\SS1 | 2.1 ± 0.7 | 37.4 ± 0.6 |
| C#N.O=C1CC=CSS1 | -0.4 ± 0.6 | 47.4 ± 2.1 |
| O=C=C[C@H]1C=N[C@H]1SS | 28.2 ± 0.6 | 69.0 ± 0.7 |
| OC1=C[C@H]2C=N[C@H]2SS1 | 14.6 ± 0.6 | 70.4 ± 0.7 |
| O=C1CC2(C=NC2)SS1 | 2.8 ± 0.6 | 74.9 ± 0.6 |
| [C-]#[N+]C1CCC(=O)SS1 | -1.2 ± 0.6 | 76.5 ± 0.7 |
| OC(=S)CC1C=NC1=S | 18.5 ± 0.6 | 93.2 ± 0.7 |


# C=CC(=C)OC.NCCO

| product | reaction energy (kcal/mol) | barrier (kcal/mol) |
|---|---|---|
| C=C(OC)C(C)OCCN | -13.4 ± 0.7 | 55.3 ± 0.7 |
| C=C(CCOCCN)OC | -11.8 ± 0.7 | 56.0 ± 0.7 |


# CCC#CC(C)N1CO1

| product | reaction energy (kcal/mol) | barrier (kcal/mol) |
|---|---|---|
| CCC#CC(C)NC=O | -66.6 ± 0.6 | 37.0 ± 2.1 |
| CCC#C/C(C)=N\CO | -49.0 ± 0.6 | 47.5 ± 0.7 |
| CCC#C/C(C)=N/CO | -45.4 ± 0.6 | 50.4 ± 2.1 |


# CC/C(O)=C(\C)C(N)SNC

| product | reaction energy (kcal/mol) | barrier (kcal/mol) |
|---|---|---|
| CC/C(O)=C(\C)C=N.C[NH2+][S-] | 24.6 ± 0.8 | 31.6 ± 0.8 |
| CCC(=O)[C@H](C)[C@@H](N)SNC | -5.1 ± 0.8 | 67.7 ± 0.8 |
| CC=C=C(C)C(N)SNC.O | 31.4 ± 0.8 | 89.5 ± 0.8 |
| CC.CNSC(N)C(C)=C=O | 22.9 ± 0.8 | 95.2 ± 0.8 |


# OCc1cccs1

| product | reaction energy (kcal/mol) | barrier (kcal/mol) |
|---|---|---|
| C=C1SC=CC1O | 17.8 ± 0.5 | 70.7 ± 0.6 |
| [O-]CC1=[S+]C=CC1 | 71.7 ± 0.5 | 75.0 ± 0.5 |
| C1=CSC2(C1)CO2 | 30.4 ± 0.5 | 75.0 ± 0.5 |
| C=O.c1ccsc1 | 19.5 ± 0.5 | 82.9 ± 2.1 |
| C1=CC2(CO2)SC1 | 30.1 ± 0.5 | 87.0 ± 0.5 |
| O/C=C1/C=CCS1 | 11.4 ± 0.5 | 89.1 ± 0.5 |
| OCC=C=CC=S | 46.5 ± 0.5 | 103.3 ± 0.5 |


# CC(=O)OCO.c1c[nH]cn1

| product | reaction energy (kcal/mol) | barrier (kcal/mol) |
|---|---|---|
| CC(=O)OCOC1NC=CN1 | 13.7 ± 0.8 | 37.8 ± 0.8 |
| CC(O)(OCO)n1ccnc1 | 5.6 ± 0.8 | 52.9 ± 0.8 |
| CC(=O)OCOC1C=NCN1 | 14.4 ± 0.8 | 64.9 ± 0.8 |
| CC(O)(OCO)c1c[nH]cn1 | -0.1 ± 0.8 | 79.3 ± 0.8 |